Calculated start, saddle point and product (electronic energies, gas phase; ±3 kJ/mol)

O=NCC1=C(Br)CC1 → C=C1CCC1(Br)N=O ([1,3] shift of a group)

Start (Å)
O 1.940 1.726 -1.855
N 1.133 0.850 -2.034
C -0.157 1.088 -1.307
C -0.219 0.131 -0.178
C -0.958 -0.948 0.106
Br -2.346 -1.798 -0.809
C -0.303 -1.252 1.425
C 0.580 -0.000 1.108
H -0.956 0.876 -2.018
H -0.184 2.125 -0.972
H 0.235 -2.197 1.468
H -0.945 -1.150 2.297
H 1.638 -0.219 0.973
H 0.460 0.824 1.810

Saddle point (Å), 95 kJ/mol above the start
O 2.015 -0.361 -1.450
N 0.900 -0.380 -1.747
C -0.411 1.425 -1.187
C -0.429 0.536 -0.125
C -0.881 -0.766 0.002
Br -2.157 -1.739 -0.943
C -0.126 -1.072 1.264
C 0.415 0.389 1.131
H -1.098 1.298 -2.010
H 0.167 2.335 -1.135
H 0.635 -1.846 1.164
H -0.734 -1.268 2.146
H 1.491 0.457 0.958
H 0.130 1.049 1.947

Product (Å), -5 kJ/mol from the start
O 1.682 -1.657 -1.047
N 0.652 -1.224 -1.482
C -0.770 1.701 -0.960
C -0.230 0.709 -0.267
C -0.330 -0.790 -0.403
Br -1.996 -1.574 -0.951
C 0.146 -0.937 1.045
C 0.593 0.553 0.998
H -1.405 1.493 -1.810
H -0.608 2.732 -0.682
H 0.916 -1.686 1.204
H -0.695 -1.096 1.713
H 1.661 0.655 0.817
H 0.302 1.177 1.838

Bond lengths, start to saddle to product (Å; atoms in order): N2–C3 1.50, 2.30, 3.29; N2–C5 3.49, 2.53, 1.52


COC1=C=C[C@H](C)O[C@]1(N)Cl → COC1=C=CC(C)OC1=N.Cl (loss of hydrogen chloride)

Start (Å)
C -0.202 -1.310 2.604
O -0.394 -0.033 2.002
C -0.605 -0.087 0.686
C -0.821 -1.163 -0.082
C -0.549 -1.230 -1.385
C 0.377 -0.138 -1.851
C 1.820 -0.240 -1.410
O -0.267 1.096 -1.398
C -0.571 1.244 -0.066
N -1.760 1.993 0.035
Cl 0.880 2.172 0.706
H -0.187 -1.142 3.675
H -1.017 -1.977 2.321
H 0.743 -1.741 2.277
H -1.132 -1.797 -2.100
H 0.322 -0.031 -2.932
H 2.364 0.660 -1.692
H 1.895 -0.364 -0.332
H 2.279 -1.102 -1.894
H -1.698 2.825 -0.537
H -1.933 2.257 0.995

Saddle point (Å), 50 kJ/mol above the start
C -0.341 -1.128 2.610
O -0.919 -0.035 1.891
C -0.979 -0.225 0.579
C -0.945 -1.340 -0.165
C -0.635 -1.405 -1.459
C 0.210 -0.268 -1.940
C 1.658 -0.231 -1.534
O -0.468 0.980 -1.426
C -0.920 1.020 -0.217
N -1.196 2.175 0.313
Cl 1.653 2.263 0.757
H -0.455 -0.892 3.660
H -0.867 -2.050 2.358
H 0.713 -1.209 2.352
H -1.142 -2.049 -2.165
H 0.085 -0.139 -3.012
H 2.110 0.713 -1.826
H 1.761 -0.310 -0.454
H 2.169 -1.061 -2.021
H -0.584 2.935 0.013
H -1.363 2.152 1.309

Product (Å), -6 kJ/mol from the start
C -0.621 -1.475 2.594
O -0.711 -0.205 1.950
C -0.835 -0.276 0.621
C -0.991 -1.347 -0.170
C -0.591 -1.392 -1.442
C 0.433 -0.340 -1.777
C 1.817 -0.539 -1.204
O -0.112 0.940 -1.309
C -0.666 1.025 -0.088
N -0.907 2.177 0.389
Cl 0.270 4.776 -0.891
H -0.638 -1.275 3.658
H -1.467 -2.097 2.298
H 0.307 -1.973 2.316
H -1.103 -1.932 -2.226
H 0.478 -0.193 -2.854
H 2.441 0.322 -1.433
H 1.763 -0.659 -0.122
H 2.270 -1.433 -1.628
H -0.260 3.693 -0.368
H -1.330 2.096 1.308

Bond lengths, start to saddle to product (Å; atoms in order): C9–Cl11 1.89, 3.02, 3.95; N10–H20 1.01, 1.02, 1.81; Cl11–H20 2.94, 2.45, 1.31


C=C1C(=O)CNN1C=C=O → C=C(/N=C\C=O)C(=O)C=N

Start (Å)
C 1.021 0.667 -1.803
C 0.671 0.011 -0.697
C 1.359 0.160 0.623
O 2.366 0.780 0.848
C 0.489 -0.597 1.608
N -0.152 -1.565 0.717
N -0.444 -0.854 -0.533
C -1.727 -0.207 -0.560
C -1.847 1.090 -0.328
O -1.897 2.243 -0.197
H 0.471 0.569 -2.727
H 1.877 1.323 -1.756
H -0.205 0.120 2.069
H 1.075 -1.090 2.378
H -1.039 -1.892 1.075
H -2.600 -0.785 -0.815

Saddle point (Å), 173 kJ/mol above the start
C 1.167 0.349 -2.109
C 0.453 0.081 -1.012
C 1.079 0.220 0.352
O 2.055 0.900 0.557
C 0.382 -0.595 1.414
N 0.196 -1.885 0.945
N -0.865 -0.422 -1.113
C -1.825 0.151 -0.477
C -1.619 1.167 0.535
O -1.678 2.307 0.783
H 0.751 0.198 -3.093
H 2.170 0.734 -2.000
H -0.651 -0.040 1.533
H 0.831 -0.466 2.402
H -0.203 -2.452 1.695
H -2.823 -0.275 -0.511

Product (Å), -74 kJ/mol from the start
C 1.252 0.455 -2.032
C 0.506 0.072 -0.988
C 1.157 0.031 0.365
O 2.088 0.760 0.642
C 0.730 -0.972 1.398
N 0.041 -1.989 1.076
N -0.824 -0.351 -1.201
C -1.789 0.109 -0.507
C -1.702 1.152 0.556
O -2.657 1.431 1.244
H 0.840 0.444 -3.030
H 2.264 0.794 -1.872
H -0.740 1.676 0.675
H 1.135 -0.766 2.389
H -0.094 -2.603 1.879
H -2.788 -0.272 -0.693

Changing bonds at start, saddle and product (Å; atoms numbered as listed): C5–H13 1.10, 1.18, 3.11; N6–N7 1.47, 2.74, 2.94; C9–H13 3.06, 1.84, 1.10